Isomers, calculated energies in kcal/mol (gas phase, no zero-point energy; best shapes found; machine-learned potential, ±0.6 kcal/mol)

CCCCCC(=P)C=O < CC[C@@H]1CC[C@]1(P)C=O < C/C=C/CC/C(P)=C/O
0, 6, 9

C[C@@H]1CBC[C@]1(C)O < BCC(C)(O)C(=C)C < B/C=C(/C)C(C)(C)O
0, 26, 28

CC[Si](N)(O)C(C)(C)C < CCO[SiH](N)C(C)(C)C < CC[NH2+][SiH]([O-])C(C)(C)C
0, 19, 41

COC1=NC=CCC1 < COC1=NCC=CC1 < C=C/N=C(\C=C)OC < CO[C@@]12C[C@@H]1CC=N2
0, 1, 22, 23

CS[C@@H]1BO[C@@]2(CN=C2P)C1 < CSC12[BH2-][PH2]=C=[N+]1CC(=O)C2 < C=C([BH2-]PC1=[NH+]CC1=O)SC < C=C([BH2-][PH2+]C1=NCC1=O)SC < C=C([BH2-][PH2+]C1=NC1C=O)SC < C=C([BH2-][PH2]=C1N=CC1=[OH+])SC
0, 39, 47, 49, 65, 92

C=CC(=O)C(Cl)CC < C=C/C(O)=C(\Cl)CC < CCC1(Cl)CC=C1O < C/C=C(/O)C1(Cl)CC1
0, 8, 13, 19